Computed barriers for different R in [R]c1ccccc1 with dimethylborane (addition) (electronic energies, gas phase; relative to separate molecules; lowest routes found; from a machine-learned potential, ±0.8 kcal/mol)

R = ethyl: CBC.CCc1ccccc1 → CCC1(B(C)C)C=CCC=C1

| R | barrier (kcal/mol) | reaction energy (kcal/mol) |
|---|---|---|
| silyl | 42.0 | -1.7 |
| acetyl | 42.4 | 3.3 |
| H | 42.8 | 3.1 |
| dihydroxyboryl | 42.9 | -0.5 |
| carboxymethyl | 43.0 | 1.6 |
| fluoromethyl | 43.4 | 1.0 |
| ethyl | 43.4 | 4.2 |